Calculated barriers (gas phase, no zero-point energy; relative to separate molecules; machine-learned potential)

CC(C)/[N:2]=[CH:3]\F.CS[C@@H]1C[C@H]1[NH2:1]>>CS[C@@H]1C[C@H]1[NH:1][C@H:3](F)[NH:2]C(C)C
broken N1–H4; formed N1–C3, H4–N2
activation energy 214 ± 4 kJ/mol

C#CC12COC([OH:1])=[C:2]1[CH:3]=[C:4]2N>>C#C[C@@]12COC(=[O:1])[C@@:2]13[CH2:3][C@@:4]23N
broken O1–H5; formed C2–C4, C3–H5
activation energy 193 ± 3 kJ/mol

C#CC12CO[C:1](O)=C1C=C2[NH2:2]>>C#C[C@@]12CO[C@@H:1](O)C1=CC2=[NH:2]
broken N2–H3; formed C1–H3
activation energy 322 ± 3 kJ/mol

CC1[N:2](C(P)=[CH2:1])[O:3]1>>CC1[N:2]=C(P)[CH2:1][O:3]1
broken N2–O3; formed C1–O3
activation energy 129 ± 9 kJ/mol

C=C(P)[N:1]1[O:2][CH:3]1C>>C=C(P)[NH:1][C:3](C)=[O:2]
broken N1–O2, C3–H4; formed N1–H4
activation energy 159 ± 9 kJ/mol

C[Si](C)(NS)[OH:1].N[B:3](CCO)[CH3:2]>>C[Si](C)(NS)[O:1][B:3](N)CCO.[CH4:2]
broken O1–H4, C2–B3; formed O1–B3, H4–C2
activation energy 160 ± 4 kJ/mol

C[B:2](N)[CH2:3]CO.C[Si](C)(NS)[OH:1]>>C[Si](C)(NS)[O:1][B:2](C)N.OC[CH3:3]
broken O1–H4, B2–C3; formed O1–B2, H4–C3
activation energy 161 ± 4 kJ/mol